Computed reactions, easiest found (electronic energies, gas phase; products apart)

Start: CC1CN1SC(=O)Cl
→ CC(C)=NSC(=O)Cl: barrier 54.3 ± 2.1 kcal/mol   reaction energy -22.8 ± 0.6 kcal/mol
→ C=NC(C)OC(=S)Cl: barrier 55.5 ± 0.6 kcal/mol   reaction energy -5.4 ± 0.6 kcal/mol
→ C/C=N/COC(=S)Cl: barrier 56.3 ± 0.6 kcal/mol   reaction energy -6.7 ± 0.6 kcal/mol
→ C=CCNSC(=O)Cl: barrier 57.8 ± 0.6 kcal/mol   reaction energy -10.1 ± 0.6 kcal/mol
→ CC1CN1SCl.[C-]#[O+]: barrier 60.2 ± 2.1 kcal/mol   reaction energy 15.5 ± 0.6 kcal/mol
→ CC1=NC1.OC(=S)Cl: barrier 60.4 ± 0.6 kcal/mol   reaction energy 25.4 ± 0.6 kcal/mol
→ CC1C=N1.OC(=S)Cl: barrier 60.7 ± 0.6 kcal/mol   reaction energy 30.6 ± 0.6 kcal/mol
→ O=C(Cl)SN1CCC1: barrier 81.9 ± 0.7 kcal/mol   reaction energy -6.0 ± 0.6 kcal/mol


Start: C[Si@@H]1[C@H]2CCC(=S)[C@@H]1O2
→ C[Si@@H]1[C@H]2CCC([S-])=C[O+]21: barrier 44.2 ± 0.6 kcal/mol   reaction energy 41.6 ± 0.6 kcal/mol
→ C[Si@H]1C2=C(S)CC[C@H]1O2: barrier 57.1 ± 0.6 kcal/mol   reaction energy 27.1 ± 0.6 kcal/mol
→ C[Si@@]12CCCC(=S)[C@@H]1O2: barrier 61.7 ± 0.7 kcal/mol   reaction energy -32.4 ± 0.6 kcal/mol
→ C[Si@@H]1C=CCC(=S)[C@@H]1O: barrier 61.9 ± 0.6 kcal/mol   reaction energy -19.2 ± 0.6 kcal/mol


Start: CC(O)=C=C1CC1
→ CC(=O)C=C1CC1: barrier 43.5 ± 0.3 kcal/mol   reaction energy -26.3 ± 0.3 kcal/mol
→ CCC#CC(C)=O: barrier 47.4 ± 0.3 kcal/mol   reaction energy -29.3 ± 0.3 kcal/mol
→ CC=C=C=C(C)O: barrier 57.2 ± 2.0 kcal/mol   reaction energy -13.2 ± 0.3 kcal/mol
→ C=C(O)C#CCC: barrier 58.2 ± 0.4 kcal/mol   reaction energy -19.2 ± 0.3 kcal/mol
→ CC1(O)C#CCC1: barrier 63.3 ± 0.4 kcal/mol   reaction energy 30.1 ± 0.3 kcal/mol
→ C=C=C=C1CC1.O: barrier 82.5 ± 0.4 kcal/mol   reaction energy 23.8 ± 0.3 kcal/mol
→ C.O=C=C=C1CC1: barrier 93.8 ± 0.3 kcal/mol   reaction energy 16.2 ± 0.3 kcal/mol